Calculated relative energies of isomers, kcal/mol (gas phase, no zero-point energy; best shapes found; ±0.5 kcal/mol)

C=NC(=C)C(=O)F  0.0
O=C(F)C1=NCC1  4.6
O/C(F)=C1/CC=N1  26.5
O/C(F)=C1\CC=N1  30.0
[O-]/C(F)=C1\CC=[NH+]1  30.5

O=C=C1C=CCCCC1  0.0
C=CCC(=C=O)CC=C  21.7
C=CCC#COCC=C  61.1